Computed barriers and reaction energies (gas phase, no zero-point energy; products apart; from a machine-learned potential)

C=[C:1]=C(C)C(F)=[CH2:2]>>C=[C:1]1C(C)=C(F)[CH2:2]1
formed C1–C2
barrier 36.3 ± 0.5 kcal/mol; reaction energy -5.3 ± 0.5 kcal/mol

CC(=C=[CH2:1])C(F)=[CH2:2]>>C/C(C#[CH:1])=C(\F)[CH3:2]
broken C1–H3; formed C2–H3
barrier 51.3 ± 0.5 kcal/mol; reaction energy -2.2 ± 0.5 kcal/mol

CC(C(F)=[CH2:3])=[C:2]=[CH2:1]>>CC1=C(F)[CH2:3][CH:1]=[CH:2]1
broken C1–H4; formed C1–C3, C2–H4
barrier 69.9 ± 0.5 kcal/mol; reaction energy -28.5 ± 0.5 kcal/mol

C=C=C(C)[C:1](=[CH2:2])[F:3]>>C=C=C(C)[C:1]#[CH:2].[FH:3]
broken C1–F3, C2–H4; formed F3–H4
barrier 78.5 ± 0.5 kcal/mol; reaction energy 28.5 ± 0.5 kcal/mol

C=[C:1]=C(C(F)=[CH2:3])[CH3:2]>>C=[C:1]1/C(=C(\F)[CH3:3])[CH2:2]1
broken C2–H4; formed C1–C2, C3–H4
barrier 78.7 ± 2.1 kcal/mol; reaction energy 15.1 ± 0.5 kcal/mol

C[C:2](=C=[CH2:1])[C:3](F)=[CH2:4]>>C[C:2]#C[CH3:1].F[C:3]#[CH:4]
broken C2–C3, C4–H5; formed C1–H5
barrier 87.6 ± 0.5 kcal/mol; reaction energy 56.5 ± 0.5 kcal/mol